Calculated relative energies of isomers, kcal/mol (gas phase, no zero-point energy; best shapes found; from a machine-learned potential, ±0.6 kcal/mol)

C=CCCNC(=O)CN < CC1CCN=C(CN)O1 < NCC1=NCCCCO1 < C=CCC[NH2+]/C([O-])=C/N
0, 1, 9, 47

O/C=C1\CC=C(F)P1O < O/C=C1\CCC2(F)OP12 < O=P/C(=C/O)C/C=C/F < O=C/C(C/C=C/F)=P/O < O=P/C(F)=C\C/C=C\O < O=C[C@]12CC[C@@]1(F)P2O
0, 6, 8, 9, 17, 19